Easiest reactions found, calculated (gas phase, electronic energies; reactants and products apart; closed-shell steps only)

**C1COCN=N1.CCC1CN1O**
→ CCC1C[N+]1([O-])N1CCOCN1: barrier 115 ± 4 kJ/mol; ΔE 45 ± 4 kJ/mol


**FC1(C=S)C=C1.N[C@@H]1[C@H]2CON12**
→ N[C@@H]1[C@H]2CO[C@H](C3(F)C=C3)SN12: barrier 152 ± 9 kJ/mol; ΔE -252 ± 4 kJ/mol


**COS(=O)(=O)OCCC(=O)O.S**
→ COS(=O)(=O)OCCC(O)(O)S: barrier 174 ± 4 kJ/mol; ΔE 33 ± 4 kJ/mol
→ COS(=O)(=O)OCCC(=O)S.O: barrier 202 ± 4 kJ/mol; ΔE 35 ± 4 kJ/mol
→ COS(=O)(O)(S)OCCC(=O)O: barrier 229 ± 4 kJ/mol; ΔE 220 ± 4 kJ/mol
→ COS(O)(OS)OCCC(=O)O: barrier 349 ± 4 kJ/mol; ΔE 226 ± 4 kJ/mol


**COS(=O)(=O)OCCO.O=COO**
→ COS(=O)(O)(OCCO)OOC=O: barrier 175 ± 4 kJ/mol; ΔE 167 ± 4 kJ/mol


**C=C(F)C#CC(=O)F**
→ C=C(F)C1=C(F)C1=O: barrier 247 ± 2 kJ/mol; ΔE 98 ± 2 kJ/mol
→ C=C(F)C(F)=C=C=O: barrier 250 ± 2 kJ/mol; ΔE 27 ± 2 kJ/mol
→ FC1=C=C=C(F)OC1: barrier 298 ± 3 kJ/mol; ΔE 284 ± 2 kJ/mol
→ C=C=C=C(F)C(=O)F: barrier 315 ± 2 kJ/mol; ΔE 31 ± 2 kJ/mol
→ C#CC#CC(=O)F.F: barrier 330 ± 2 kJ/mol; ΔE 97 ± 2 kJ/mol
→ OC(F)=C=C1C=C1F: barrier 359 ± 2 kJ/mol; ΔE 256 ± 2 kJ/mol


**C=CC(F)C(=C)F**
→ F[C@@H]1[C@@H]2CC[C@]12F: barrier 223 ± 2 kJ/mol; ΔE 53 ± 2 kJ/mol
→ C=C(F)/C=C/CF: barrier 262 ± 2 kJ/mol; ΔE -19 ± 2 kJ/mol
→ C=C=CC(=C)F.F: barrier 306 ± 2 kJ/mol; ΔE 80 ± 2 kJ/mol
→ C#C.C/C(F)=C\F: barrier 314 ± 2 kJ/mol; ΔE 167 ± 2 kJ/mol
→ C=C[C@@]1(F)C[C@H]1F: barrier 322 ± 2 kJ/mol; ΔE 41 ± 2 kJ/mol
→ C#CC(F)C=C.F: barrier 331 ± 2 kJ/mol; ΔE 120 ± 2 kJ/mol
→ C=C1[C@@H](F)[C@]1(C)F: barrier 332 ± 2 kJ/mol; ΔE 86 ± 2 kJ/mol
→ C=C(F)/C(F)=C\C: barrier 333 ± 2 kJ/mol; ΔE -17 ± 2 kJ/mol
→ C#CF.C/C=C/F: barrier 359 ± 2 kJ/mol; ΔE 228 ± 2 kJ/mol
→ C[C@@H]1C=C(F)[C@@H]1F: barrier 415 ± 2 kJ/mol; ΔE 17 ± 2 kJ/mol


**C=CC1CNNS1**
→ C=C/C=C/NNS: barrier 278 ± 9 kJ/mol; ΔE 54 ± 2 kJ/mol
→ C=CC(C=N)SN: barrier 344 ± 2 kJ/mol; ΔE -50 ± 2 kJ/mol


**O=C=NC(F)=S.O=c1ooooo1**
→ O=C1N=C(F)SC2(OOOOO2)O1: barrier 44 ± 4 kJ/mol; ΔE -26 ± 4 kJ/mol